Computed reactions, easiest found (electronic energies, gas phase; closed-shell steps only; from a machine-learned potential, ±4 kJ/mol)

product, barrier, reaction energy (kJ/mol)

c1csc([C@H]2C[C@@H]3CCC[C@H]2C3)c1
C1=C/C(=C2/C[C@@H]3CCC[C@H]2C3)SC1	413	46  ([1,5] hydrogen shift)
C1=CCC(CCc2cccs2)CC1	439	56